Computed reactions, easiest found (gas phase, no zero-point energy; reactants and products apart; closed-shell steps only; machine-learned potential, ±3 kJ/mol)

C=CSC(=C)C#N
1. C=C=C=NCC=S; ΔE = +176 kJ/mol   barrier 203 kJ/mol  ([3,3] sigmatropic shift)
2. C#C.CC(=S)C#N; ΔE = +149 kJ/mol   barrier 248 kJ/mol  (loss of acetylene)
C=COC/C(C)=C(/C)N=C
1. C=CO/C=C(C)/C(C)=N\C; ΔE = -6 kJ/mol   barrier 143 kJ/mol  ([1,5] hydrogen shift)
2. C=NC(C)(CC=O)C(=C)C; ΔE = -49 kJ/mol   barrier 151 kJ/mol  ([3,3] sigmatropic shift)
3. C=COCC1(C)CN=C1C; ΔE = -4 kJ/mol   barrier 159 kJ/mol  (ring closure (ring of 4))
4. CC1=NC[C@H]2C[C@]1(C)CO2; ΔE = -155 kJ/mol   barrier 228 kJ/mol
N/C=C\C(=O)O.NCC(O)S
1. NC[C@H](O)S[C@H](N)CC(=O)O; ΔE = -43 kJ/mol   barrier 169 kJ/mol  (addition)
2. NC[C@H](S)O[C@H](N)CC(=O)O; ΔE = -25 kJ/mol   barrier 198 kJ/mol  (addition)
3. N[C@H](CC(=O)O)NC[C@H](O)S; ΔE = -20 kJ/mol   barrier 200 kJ/mol  (addition)
4. NC[C@](O)(S)[C@H](N)C=C(O)O; ΔE = +37 kJ/mol   barrier 272 kJ/mol  (addition)
CNOC(NC)C(N)=O
1. CNOC(NC)C(=N)O; ΔE = +57 kJ/mol   barrier 214 kJ/mol  ([1,3] hydrogen shift)
2. CN[C@H]1ON(C)[C@]1(N)O; ΔE = +79 kJ/mol   barrier 229 kJ/mol
3. C=N.CNC(O)C(N)=O; ΔE = -89 kJ/mol   barrier 247 kJ/mol
4. C=N.CNO/C=C(\N)O; ΔE = +199 kJ/mol   barrier 307 kJ/mol
5. CNO/C(NC)=C(/N)O; ΔE = +104 kJ/mol   barrier 311 kJ/mol  ([1,3] hydrogen shift)